Calculated reaction energies (gas phase, electronic energies; relative to separate molecules; products apart, ions in contact; closed-shell steps only; from a machine-learned potential)

Reactant: N#C/C=C\CO.c1ccoc1
Product: OC/C=C\C1=N[C@H]2C=C[C@@H]1O2
Reaction energy: 51 ± 3 kJ/mol

Reactant: N#C/C=C\CO.c1ccoc1
Product: OC[C@H]1C=C=N[C@@H]2C=CO[C@@H]21
Reaction energy: 114 ± 3 kJ/mol

Reactant: N#C/C=C\CO.c1ccoc1
Product: N#C[C@H](/C=C/O)[C@H]1C=COC1
Reaction energy: -33 ± 3 kJ/mol

Reactant: N#C/C=C\CO.c1ccoc1
Product: N#C[C@H](/C=C/O)[C@H]1CC=CO1
Reaction energy: -46 ± 3 kJ/mol

Reactant: N#C/C=C\CO.c1ccoc1
Product: OC[C@H]1C=C=N[C@@H]2OC=C[C@H]12
Reaction energy: 120 ± 3 kJ/mol

Reactant: N#C/C=C\CO.c1ccoc1
Product: N#C/C=C\COC1CC=CO1
Reaction energy: -24 ± 3 kJ/mol

Reactant: N#C/C=C\CO.c1ccoc1
Product: N=C=CC(CO)c1ccco1
Reaction energy: -5 ± 3 kJ/mol

Reactant: C[C@]1(OF)OO[C@H](Cl)S1
Product: C[C@]1(F)OO[C@H](Cl)SO1
Reaction energy: -276 ± 3 kJ/mol

Reactant: C[C@]1(OF)OO[C@H](Cl)S1
Product: CSC(=O)OF.O=CCl
Reaction energy: -237 ± 3 kJ/mol

Reactant: C[C@]1(OF)OO[C@H](Cl)S1
Product: CC(=O)OOC(Cl)SF
Reaction energy: -277 ± 3 kJ/mol

Reactant: C[C@]1(OF)OO[C@H](Cl)S1
Product: CC(=O)SC(Cl)[O+]=O.[F-]
Reaction energy: 103 ± 9 kJ/mol

Reactant: CC/C=C/C#N.CCO
Product: CCCC(C#N)OCC
Reaction energy: -57 ± 3 kJ/mol

Reactant: CC/C=C/C#N.CCO
Product: CC/C=C/[C]NOCC
Reaction energy: 271 ± 3 kJ/mol

Reactant: CC/C=C/C#N.CCO
Product: CC/C=C/C(O)=N/CC
Reaction energy: -56 ± 3 kJ/mol

Reactant: CC/C=C/C#N.CCO
Product: CC/C=C/C(=N)C(C)O
Reaction energy: -50 ± 3 kJ/mol

Reactant: Clc1ccc([C@H](c2ccccc2)[C@@H]2CO2)cc1
Product: CC(=O)C(c1ccccc1)c1ccc(Cl)cc1
Reaction energy: -114 ± 5 kJ/mol

Reactant: C/C=C(\C)C(C)CC
Product: C/C=C(\C)CC.C=C
Reaction energy: 111 ± 1 kJ/mol

Reactant: CC(=O)/C=C\C#N.Nc1ccccc1
Product: CC(=O)CC(C#N)Nc1ccccc1
Reaction energy: -74 ± 4 kJ/mol

Reactant: Cc1ccc(/C=C\C#N)cc1.F
Product: Cc1ccc(/C=C\C(=N)F)cc1
Reaction energy: 2 ± 4 kJ/mol

Reactant: Cc1ccc(/C=C\C#N)cc1.F
Product: Cc1ccc(CC(F)C#N)cc1
Reaction energy: -20 ± 4 kJ/mol

Reactant: Cc1ccc(/C=C\C#N)cc1.F
Product: CC1=C[C@H](F)[C@@H](/C=C\C#N)C=C1
Reaction energy: 104 ± 4 kJ/mol

Reactant: C/C(=C\S)ON.N#CSC1CO1
Product: C=C(ON)[C@H](S)C(=N)S[C@H]1CO1
Reaction energy: -49 ± 4 kJ/mol

Reactant: C/C(=C\S)ON.N#CSC1CO1
Product: C[C@](CS)(ON)[C@@H]1O[C@@H]1SC#N
Reaction energy: -104 ± 4 kJ/mol